Computed barriers and reaction energies (gas phase, electronic energies; reactants and products apart)

C[NH:1][C:2]1(C)N=C(F)C[O:3]1 → C/[N:1]=[C:2](C)/N=C(/F)C[OH:3] (rearrangement): broken N1-H4, C2-O3; formed O3-H4; ΔE 7.0 ± 0.6 kcal/mol; barrier 38.5 ± 0.6 kcal/mol

CN[C:1]1([CH3:2])N=C(F)C[O:3]1 → CN[C:1](/N=C(/F)C[OH:3])=[CH2:2] (rearrangement): broken C1-O3, C2-H4; formed O3-H4; ΔE 14.4 ± 0.6 kcal/mol; barrier 40.7 ± 0.6 kcal/mol

C[NH:1][C:2]1(C)N=C(F)[CH2:3]O1 → C[NH2:1].C[c:2]1nc(F)[cH:3]o1 (loss of methylamine): broken N1-C2, C3-H4; formed N1-H4; ΔE 10.6 ± 0.6 kcal/mol; barrier 48.3 ± 0.7 kcal/mol

C[C:3]1([NH:2][CH3:1])N=[C:4](F)CO1 → C[C:3]1=N[CH:4](F)CO1.[CH2:1]=[NH:2] (fragmentation): broken C1-H5, N2-C3; formed C4-H5; ΔE 14.8 ± 0.6 kcal/mol; barrier 48.4 ± 0.6 kcal/mol

C[NH:1][C:2]1(C)N=C(F)C[O:3]1 → C/[N:1]=[C:2](C)\N=C(\F)C[OH:3] (rearrangement): broken N1-H4, C2-O3; formed O3-H4; ΔE 7.9 ± 0.6 kcal/mol; barrier 49.4 ± 0.6 kcal/mol

C[NH:1][C:2]1(C)OCC(F)=[N:3]1 → C/[N:1]=[C:2](/C)OCC(F)=[NH:3] (rearrangement): broken N1-H4, C2-N3; formed N3-H4; ΔE 8.1 ± 0.6 kcal/mol; barrier 66.8 ± 0.7 kcal/mol

---

CO[CH:1](C=[O:2])[C:3](C)(O)[OH:4] → CO/[CH:1]=C/[OH:2].C[C:3](O)=[O:4] (loss of acetic acid): broken C1-C3, O4-H5; formed O2-H5; ΔE 8.9 ± 0.4 kcal/mol; barrier 32.7 ± 0.4 kcal/mol

COC(C=O)[C:1](C)([OH:2])[OH:3] → COC(C=O)[C:1](C)=[O:2].[OH2:3] (loss of water): broken C1-O3, O2-H4; formed O3-H4; ΔE 9.9 ± 0.4 kcal/mol; barrier 45.3 ± 0.4 kcal/mol

CO[CH:1](C=O)[C:2](C)(O)[OH:3] → CO/[C:1](C=O)=[C:2](\C)O.[OH2:3] (loss of water): broken C1-H4, C2-O3; formed O3-H4; ΔE 7.1 ± 0.4 kcal/mol; barrier 54.3 ± 0.5 kcal/mol

CO[CH:1](C=[O:2])C(C)(O)O → CO/[C:1](=C/[OH:2])C(C)(O)O ([1,3] hydrogen shift): broken C1-H3; formed O2-H3; ΔE 6.9 ± 0.4 kcal/mol; barrier 72.7 ± 0.4 kcal/mol

COC(C=O)[C:1](O)([CH3:2])[OH:3] → COC(C=O)[C:1](O)=[O:3].[CH4:2] (loss of methane): broken C1-C2, O3-H4; formed C2-H4; ΔE 1.5 ± 0.4 kcal/mol; barrier 85.5 ± 0.4 kcal/mol

---

C/C=N/C=[CH:2]\F.[S-]/N=C\[C:1]1=C=[O+]1 → CC=[N+]=C[C@@H:2](F)[C@@:1]1(/C=N\[S-])[C]O1 (addition): formed C1-C2; ΔE -19.7 ± 2.2 kcal/mol; barrier 14.9 ± 2.2 kcal/mol